Calculated reactions (gas phase, electronic energies; products apart, ions in contact; from a machine-learned potential)

C1CC[C:2]([OH:1])([OH:3])NC1>>C1CC[C:2](=[O:3])NC1.[OH2:1]
broken O1-C2, O3-H4; formed O1-H4
Ea = 33.3 ± 0.6 kcal/mol; ΔE = -2.7 ± 0.6 kcal/mol

O[C:1]1([OH:2])CCCC[NH:3]1>>O[C:1](CCCC[NH2:3])=[O:2]
broken C1-N3, O2-H4; formed N3-H4
Ea = 36.6 ± 0.6 kcal/mol; ΔE = -2.6 ± 0.6 kcal/mol

O[C:1]1(O)[CH2:2]CCC[NH:3]1>>O[C:1](O)=[CH:2]CCC[NH2:3]
broken C1-N3, C2-H4; formed N3-H4
Ea = 77.9 ± 0.6 kcal/mol; ΔE = 17.5 ± 0.6 kcal/mol

OC1(O)CC[CH2:1]C[NH:2]1>>OC1(O)CC[CH-:1]C[NH2+:2]1
broken C1-H3; formed N2-H3
Ea = 79.8 ± 0.6 kcal/mol; ΔE = 75.6 ± 0.6 kcal/mol

OC1(O)CC[CH2:1][CH2:2][NH:3]1>>OC(O)(CC[CH:1]=[CH2:2])[NH2:3]
broken C1-H4, C2-N3; formed N3-H4
Ea = 85.2 ± 0.6 kcal/mol; ΔE = 16.7 ± 0.6 kcal/mol

FC1=CC=C=[N:1][C:2]1=S>>FC(/C=C\C#[N:1])=[C:2]=S
broken N1-C2
Ea = 3.7 ± 0.6 kcal/mol; ΔE = -19.7 ± 0.6 kcal/mol

F[C:1]1=CC=[C:2]=NC1=S>>F[C:1]12C=C[C:2]1=NC2=S
formed C1-C2
Ea = 58.9 ± 0.6 kcal/mol; ΔE = 41.3 ± 0.6 kcal/mol

CO[C:1]([O-])(CC(C)C)[CH2:2]C(F)F>>CO[C:1](=O)CC(C)C.FC(F)[CH2-:2]
broken C1-C2
Ea = 27.4 ± 0.8 kcal/mol; ΔE = 22.8 ± 0.8 kcal/mol

COC(CC(C)C)(C[CH:2](F)F)[O-:1]>>COC(CC(C)C)(C[C-:2](F)F)[OH:1]
broken C2-H3; formed O1-H3
Ea = 31.2 ± 0.8 kcal/mol; ΔE = 30.9 ± 0.8 kcal/mol

COC(CC(C)C)([O-:1])[CH2:2]C(F)F>>COC(CC(C)C)([OH:1])[CH-:2]C(F)F
broken C2-H3; formed O1-H3
Ea = 41.5 ± 0.8 kcal/mol; ΔE = 24.4 ± 0.9 kcal/mol

COC(CC(F)F)([CH2:1]C(C)C)[O-:2]>>COC(CC(F)F)([CH-:1]C(C)C)[OH:2]
broken C1-H3; formed O2-H3
Ea = 54.0 ± 0.8 kcal/mol; ΔE = 39.7 ± 0.8 kcal/mol

CC(C)[CH2:1][C:2]([O-])(CC(F)F)[O:3][CH3:4]>>CC(C)[CH2-:1].O=[C:2](CC(F)F)[O-:3].[CH3+:4]
broken C1-C2, O3-C4
Ea = 76.1 ± 2.2 kcal/mol; ΔE = 55.0 ± 2.2 kcal/mol

COC(CC(F)F)(C[CH:2](C)[CH3:3])[O-:1]>>COC(CC(F)F)(C[CH-:2]C)[O:1][CH3:3]
broken C2-C3; formed O1-C3
Ea = 102.0 ± 2.2 kcal/mol; ΔE = 65.0 ± 0.9 kcal/mol